Computed reactant, transition state and product (gas phase, no zero-point energy; from a machine-learned potential, ±0.02 eV)

C[C@H]1[C@@H]2C=CN1OC2 → C=O.CC1C=CC=N1 (retro-[4+2] cycloaddition)

17
reactant, positions in Å
C 0.21 -1.70 1.11
C -0.53 -0.54 0.49
C 0.15 0.85 0.48
C -0.79 1.57 -0.43
C -1.21 0.65 -1.31
N -0.64 -0.64 -0.98
O 0.80 -0.44 -1.35
C 1.35 0.50 -0.42
H 1.14 -1.91 0.59
H -0.41 -2.60 1.06
H 0.43 -1.50 2.16
H -1.54 -0.46 0.89
H 0.40 1.31 1.43
H -0.98 2.63 -0.45
H -1.80 0.76 -2.21
H 2.15 0.01 0.15
H 1.74 1.36 -0.95

17
transition state, 0.44 eV above the reactant
C 0.12 -1.76 0.89
C -0.60 -0.51 0.45
C 0.10 0.85 0.52
C -0.73 1.65 -0.34
C -1.30 0.77 -1.24
N -1.02 -0.52 -0.94
O 0.96 -0.33 -1.45
C 1.43 0.43 -0.48
H 0.99 -1.95 0.26
H -0.55 -2.61 0.80
H 0.43 -1.67 1.93
H -1.53 -0.40 1.03
H 0.46 1.25 1.46
H -0.74 2.73 -0.40
H -1.82 1.01 -2.15
H 2.08 -0.07 0.24
H 1.85 1.39 -0.80

17
product, -1.11 eV relative to the reactant
C -0.10 -1.68 0.88
C -1.08 -0.52 0.76
C -0.45 0.84 0.91
C -0.69 1.53 -0.21
C -1.47 0.64 -1.08
N -1.70 -0.51 -0.57
O 1.97 -0.33 -1.91
C 2.31 0.48 -1.08
H 0.66 -1.61 0.11
H -0.63 -2.62 0.75
H 0.37 -1.67 1.86
H -1.88 -0.64 1.49
H 0.09 1.17 1.78
H -0.39 2.54 -0.45
H -1.82 0.89 -2.08
H 2.51 0.20 -0.04
H 2.45 1.54 -1.33

Changing bonds at start, saddle and product (Å; atoms numbered as listed): C3–C8 1.54, 1.71, 3.42; N6–O7 1.50, 2.06, 3.92


CC(=O)C1CNC1 → C=NC/C=C(/C)O

16
reactant, positions in Å
C 0.09 0.32 2.25
C -0.20 0.85 0.87
O -0.94 1.80 0.70
C 0.45 0.13 -0.26
C -0.22 -1.22 -0.66
N -0.06 -0.84 -2.08
C 0.15 0.58 -1.70
H -0.66 0.66 2.95
H 0.14 -0.77 2.25
H 1.07 0.69 2.57
H 1.51 -0.01 -0.06
H 0.29 -2.14 -0.38
H -1.26 -1.26 -0.33
H -0.88 -1.00 -2.65
H -0.75 1.20 -1.73
H 0.95 1.08 -2.24

16
transition state, 1.70 eV above the reactant
C -0.51 0.32 2.22
C -0.51 0.53 0.73
O -1.61 0.65 0.13
C 0.72 0.50 0.02
C 0.15 -1.51 -1.19
N -0.33 -0.45 -1.81
C 0.59 0.64 -1.49
H -1.03 1.15 2.70
H -1.05 -0.59 2.46
H 0.50 0.25 2.63
H 1.64 0.74 0.53
H 1.22 -1.68 -1.21
H -0.50 -2.32 -0.90
H -1.28 -0.19 -1.51
H 0.17 1.59 -1.82
H 1.54 0.47 -2.00

16
product, -0.09 eV relative to the reactant
C -0.56 0.91 2.42
C -0.48 0.54 0.97
O -1.70 0.21 0.48
C 0.66 0.54 0.26
C 0.11 -1.77 -2.24
N -0.26 -0.73 -1.62
C 0.77 0.21 -1.20
H -1.23 1.75 2.55
H -0.96 0.07 2.99
H 0.42 1.16 2.81
H 1.56 0.83 0.77
H 1.16 -1.97 -2.47
H -0.63 -2.49 -2.56
H -1.56 -0.15 -0.42
H 0.63 1.12 -1.80
H 1.77 -0.17 -1.43

Bond lengths, start to saddle to product (Å; atoms in order): C4–C5 1.55, 2.42, 3.45; N6–H14 1.01, 1.03, 1.87; O3–H14 4.36, 1.87, 0.97


CCC(C)PCCN → C=CPC(C)CC.N (loss of ammonia)

24
reactant, positions in Å
C 2.98 -1.35 1.31
C 2.27 -0.34 0.42
C 0.76 -0.25 0.68
C 0.45 0.32 2.06
P -0.02 0.82 -0.63
C -1.78 0.28 -0.49
C -2.68 0.99 -1.49
N -2.21 0.73 -2.85
H 2.91 -1.09 2.36
H 4.03 -1.41 1.06
H 2.54 -2.34 1.18
H 2.71 0.66 0.56
H 2.44 -0.60 -0.62
H 0.34 -1.26 0.60
H 0.86 1.33 2.16
H 0.88 -0.30 2.85
H -0.62 0.38 2.24
H 0.35 0.02 -1.73
H -2.12 0.51 0.52
H -1.86 -0.81 -0.61
H -3.72 0.68 -1.32
H -2.63 2.06 -1.31
H -2.31 -0.25 -3.07
H -2.77 1.24 -3.52

24
transition state, 2.90 eV above the reactant
C 3.24 -0.95 0.89
C 2.36 0.20 0.40
C 0.87 -0.07 0.54
C 0.43 -0.25 1.99
P -0.08 1.36 -0.19
C -1.80 0.75 -0.21
C -2.56 0.95 -1.48
N -2.81 -0.53 -1.88
H 3.12 -1.13 1.96
H 4.30 -0.73 0.72
H 3.00 -1.88 0.37
H 2.61 1.11 0.96
H 2.60 0.40 -0.64
H 0.60 -0.97 -0.03
H 0.67 0.64 2.57
H 0.93 -1.10 2.45
H -0.65 -0.42 2.04
H 0.22 1.07 -1.55
H -2.34 1.12 0.66
H -2.21 -0.74 -0.89
H -3.54 1.42 -1.38
H -2.02 1.41 -2.31
H -3.78 -0.81 -1.86
H -2.38 -0.82 -2.76

24
product, 0.58 eV relative to the reactant
C 3.30 -0.49 1.21
C 2.45 0.65 0.65
C 0.95 0.44 0.86
C 0.55 0.50 2.33
P 0.03 1.75 -0.08
C -1.65 1.07 -0.09
C -2.30 0.62 -1.17
N -3.43 -1.93 -3.27
H 3.19 -0.58 2.29
H 4.36 -0.32 1.00
H 3.02 -1.44 0.77
H 2.74 1.60 1.11
H 2.65 0.74 -0.42
H 0.67 -0.54 0.46
H 0.79 1.49 2.75
H 1.08 -0.25 2.92
H -0.51 0.33 2.47
H 0.38 1.32 -1.38
H -2.19 1.12 0.85
H -2.90 -2.16 -2.43
H -3.33 0.30 -1.12
H -1.82 0.56 -2.14
H -4.33 -2.39 -3.18
H -2.95 -2.38 -4.04

Bond lengths, start to saddle to product (Å; atoms in order): C6–H20 1.09, 1.69, 4.19; C7–N8 1.46, 1.55, 3.49; N8–H20 2.74, 1.17, 1.01